Isomers by computed energy, kJ/mol (gas phase, electronic energies; best shapes found; machine-learned potential)

C[C@H]1[N+]([O-])=P[C@]1(C)F  0
C=CC(C)(F)/P=N/O  63 ± 9
C[C@H]1P(#[N+][O-])[C@]1(C)F  87 ± 9

CB(CCO)c1ccccc1  0
OCCCBc1ccccc1  45 ± 3
OC[C@H]1CBC2=CCC=C[C@H]21  121 ± 3
OC[C@H]1CB[C@H]2C=CC=C[C@H]12  146 ± 3

C/C=C(\C#N)N=C=CBr  0
C/C=C(/C#N)N=C=CBr  1 ± 3
C=C(C#N)N=C=C(C)Br  3 ± 3
N#CC1(N=C=CBr)CC1  44 ± 3
N#CC1CCC(Br)=C=N1  62 ± 3
CC/C(C#N)=N\C#CBr  64 ± 3

CC1=NOC(C)(O)C1  0
CC(=O)C/C(C)=N/O  29 ± 2
CC(=O)CC(C)N=O  99 ± 2
C/C(O)=C/C(C)N=O  134 ± 2
C=C(O)CC(C)N=O  155 ± 2
C/C([O-])=C/C(C)[NH+]=O  214 ± 2